Loss of hydrogen fluoride, calculated reaction energy and barrier (electronic energies, gas phase; products apart; closed-shell steps only; from a machine-learned potential, ±0.6 kcal/mol)

reaction energy, barrier in kcal/mol
CC[C@@](C)(F)[C@H](C)S | C/C=C(\C)C(C)S.F | 16 | 57
C=CONCF | C=CON=C.F | 5 | 53
CC[S+]1[BH2-]CC1(F)CC | C/C=C1\C[BH2-][S+]1CC.F | 16 | 67
O=C(O)OCC(F)(F)F | F.O=C(O)OC=C(F)F | 35 | 79
C[C@@H]1OC[C@@H](F)C1=S | CC1OC=CC1=S.F | -5 | 63
C=NC1(F)CCN1 | C=NC1=CCN1.F | 24 | 38
C=NNC(Cl)C(=O)F | C=NNC(Cl)=C=O.F | 37 | 69
N#CC(F)(F)CN | F.N#C/C(F)=C/N | 10 | 74
CCC1=CC(F)O1 | C/C=C1/C=CO1.F | 19 | 75
N#CN1C[C@@H](O)[C@@]1(F)CN | F.N#CN1CC(O)=C1CN | 29 | 66
CB(N)[C@@H](C)[C@H](C)F | C=CC(C)B(C)N.F | 18 | 56
CSC=C=NCF | C=NC#CSC.F | 22 | 70
C/C=C(\C)C(C)(C)C(F)CC | C/C=C/C(C)(C)/C(C)=C/C.F | 14 | 59
NC1=NNC(F)C1 | F.NC1=NN=CC1 | 12 | 42
C=CNCC(C)(O)F | C=CN/C=C(/C)O.F | 19 | 60